Computed reactions, easiest found (gas phase, electronic energies; products apart; closed-shell steps only; machine-learned potential)

reactant: CC(C)(C)/C(=C\CF)C1CC1
product: C=CC(F)(C1CC1)C(C)(C)C
reaction energy: -7 ± 1 kcal/mol
barrier: 56 ± 1 kcal/mol

reactant: CC(C)(C)/C(=C\CF)C1CC1
product: C=CC/C(=C/CF)C(C)(C)C
reaction energy: -4 ± 1 kcal/mol
barrier: 62 ± 2 kcal/mol

reactant: CC(C)(C)/C(=C\CF)C1CC1
product: C=C=C(C1CC1)C(C)(C)C.F
reaction energy: 16 ± 1 kcal/mol
barrier: 70 ± 1 kcal/mol

reactant: CC(C)(C)/C(=C\CF)C1CC1
product: C=C(C)/C(=C/CF)C(C)(C)C
reaction energy: -7 ± 1 kcal/mol
barrier: 74 ± 2 kcal/mol

reactant: C=C(OC(C)=O)C1CC1
product: C=C=O.CC(=O)C1CC1
reaction energy: 20 ± 1 kcal/mol
barrier: 62 ± 1 kcal/mol

reactant: C=C(OC(C)=O)C1CC1
product: C=C(/C=C/C)OC(C)=O
reaction energy: -10 ± 1 kcal/mol
barrier: 64 ± 2 kcal/mol

reactant: C=C(OC(C)=O)C1CC1
product: C=C=C1CC1.CC(=O)O
reaction energy: 36 ± 1 kcal/mol
barrier: 67 ± 1 kcal/mol

reactant: C=C(OC(C)=O)C1CC1
product: C=C(O)OC(=C)C1CC1
reaction energy: 27 ± 1 kcal/mol
barrier: 75 ± 1 kcal/mol

reactant: C=C(OC(C)=O)C1CC1
product: C=C1O[C@@]2(C)C[C@@H]1CO2
reaction energy: -8 ± 1 kcal/mol
barrier: 77 ± 2 kcal/mol

reactant: C=C(OC(C)=O)C1CC1
product: C=C=CCCOC(C)=O
reaction energy: 5 ± 1 kcal/mol
barrier: 81 ± 1 kcal/mol

reactant: O=C(O)/C=C(\c1cccs1)C1CC1
product: C=C(c1cccs1)C1CC1.O=C=O
reaction energy: -7 ± 1 kcal/mol
barrier: 57 ± 1 kcal/mol

reactant: C=C(C(F)F)C1CC1
product: C=C/C=C(\C)C(F)F
reaction energy: -10 ± 1 kcal/mol
barrier: 62 ± 2 kcal/mol

reactant: C=C(C(F)F)C1CC1
product: C=CCC(=C)C(F)F
reaction energy: -6 ± 1 kcal/mol
barrier: 62 ± 2 kcal/mol

reactant: C=C(C(F)F)C1CC1
product: C=C(/C=C/C)C(F)F
reaction energy: -10 ± 1 kcal/mol
barrier: 63 ± 2 kcal/mol

reactant: C=C(C(F)F)C1CC1
product: C=C(C)C(=C)C(F)F
reaction energy: -9 ± 1 kcal/mol
barrier: 74 ± 2 kcal/mol

reactant: C=C(c1ccc(OC)cc1)C1CC1
product: C=C/C=C(\C)c1ccc(OC)cc1
reaction energy: -11 ± 1 kcal/mol
barrier: 80 ± 2 kcal/mol

reactant: C=C(C(=O)OC)C1CC1
product: C=CCC(=C)C(=O)OC
reaction energy: -6 ± 1 kcal/mol
barrier: 62 ± 2 kcal/mol

reactant: C=C(C(=O)OC)C1CC1
product: C=C(C)C(=C)C(=O)OC
reaction energy: -8 ± 1 kcal/mol
barrier: 71 ± 2 kcal/mol

reactant: C=C(C(=O)OC)C1CC1
product: CO/C(O)=C1\CC12CC2
reaction energy: 51 ± 1 kcal/mol
barrier: 93 ± 1 kcal/mol

reactant: CC(C)(C)/C=C(\N)C1CC1
product: CC(C)(C)C1CCC=C1N
reaction energy: -23 ± 1 kcal/mol
barrier: 56 ± 2 kcal/mol

reactant: CC(C)(C)/C=C(\N)C1CC1
product: C.CC(C)=CC(=N)C1CC1
reaction energy: 12 ± 1 kcal/mol
barrier: 67 ± 1 kcal/mol

reactant: CC(C)(C)/C=C(\N)C1CC1
product: CCC1=C(N)C1C(C)(C)C
reaction energy: 19 ± 1 kcal/mol
barrier: 71 ± 1 kcal/mol

reactant: C#C/C(=C\C=C)C1CC1
product: C1=CCC=CC=1C1CC1
reaction energy: 11 ± 1 kcal/mol
barrier: 39 ± 1 kcal/mol

reactant: C#C/C(=C\C=C)C1CC1
product: C1=C2C(C3CC3)=CCC12
reaction energy: 26 ± 1 kcal/mol
barrier: 84 ± 1 kcal/mol

reactant: C#C/C(=C\C=C)C1CC1
product: C#C[C@]1(/C=C\C)[C@@H]2C[C@@H]21
reaction energy: 25 ± 1 kcal/mol
barrier: 85 ± 1 kcal/mol